Partners for CO[N+](=O)[O-]: lowest calculated barriers found (gas phase, electronic energies; reactants and products apart; closed-shell steps only; from a machine-learned potential, ±0.7 kcal/mol)

- performic acid → CO.O=COO[N+](=O)[O-] (barrier 38.9 kcal/mol, reaction energy 6.3 kcal/mol)
- boron trifluoride → COB(F)F.O=[N+]([O-])F (barrier 28.7 kcal/mol, reaction energy 28.5 kcal/mol)
- ammonia → CO.N[N+](=O)[O-] (barrier 47.2 kcal/mol, reaction energy -8.0 kcal/mol)
- methyl vinyl ether → COC1CON(OC)O1 (barrier 30.0 kcal/mol, reaction energy -10.3 kcal/mol)
- isoprene → C=CC1(C)CON(OC)O1 (barrier 29.0 kcal/mol, reaction energy -5.8 kcal/mol)
- imidazole → CON1O[C@@H]2N=CN[C@@H]2O1 (barrier 36.7 kcal/mol, reaction energy 5.6 kcal/mol)